Calculated reactions, lowest barriers found (gas phase, electronic energies; products apart; closed-shell steps only)

**C#CCNC(=S)Nc1ccc(C)cc1**

| product | barrier (kJ/mol) | reaction energy (kJ/mol) | kind |
|---|---|---|---|
| Cc1ccc(NC2=NCC=CS2)cc1 | 317 ± 4 | -95 ± 4 |  |
| C#CCN1C(=S)NC2=CC=C(C)CC21 | 350 ± 4 | 51 ± 4 |  |


**CC(=O)NNC(=S)NCF**

| product | barrier (kJ/mol) | reaction energy (kJ/mol) | kind |
|---|---|---|---|
| CC(=O)N/N=C(/S)NCF | 154 ± 3 | 41 ± 3 | [1,3] hydrogen shift |
| CC(=O)NN/C(S)=N\CF | 170 ± 3 | 66 ± 3 | [1,3] hydrogen shift |
| CC(=O)N[NH2+]/C([S-])=N/CF | 198 ± 3 | 96 ± 3 | [1,3] hydrogen shift |
| C=NC(=S)NNC(C)=O.F | 225 ± 3 | 70 ± 3 | loss of hydrogen fluoride |
| CC(=N)OSC(=N)NCF | 256 ± 3 | 64 ± 3 | [3,3] sigmatropic shift |


**CSNC(=S)Nc1ccco1**

| product | barrier (kJ/mol) | reaction energy (kJ/mol) | kind |
|---|---|---|---|
| CS/N=C(/S)Nc1ccco1 | 152 ± 3 | 52 ± 3 | [1,3] hydrogen shift |
| CS/N=C([S-])/[NH+]=C1\CC=CO1 | 175 ± 3 | 128 ± 3 | [1,5] hydrogen shift |
| C=S.N=C(S)Nc1ccco1 | 200 ± 3 | 130 ± 3 |  |
| CS/N=C(\[S-])[NH2+]c1ccco1 | 216 ± 3 | 139 ± 3 | [1,3] hydrogen shift |
| CSN/C([S-])=N/c1ccc[oH+]1 | 301 ± 3 | 254 ± 3 | [1,3] hydrogen shift |


**CNC(=S)NOC**

| product | barrier (kJ/mol) | reaction energy (kJ/mol) | kind |
|---|---|---|---|
| CN/C(S)=N\OC | 146 ± 2 | 38 ± 2 | [1,3] hydrogen shift |
| C/N=C(/S)NOC | 183 ± 2 | 76 ± 2 | [1,3] hydrogen shift |
| C=O.CNC(=N)S | 183 ± 2 | -42 ± 2 | loss of formaldehyde |
| C[NH2+]/C([S-])=N/OC | 197 ± 2 | 101 ± 2 | [1,3] hydrogen shift |
| C/N=C(\[S-])[NH2+]OC | 204 ± 2 | 130 ± 2 | [1,3] hydrogen shift |